Ring closure (ring of 6), calculated (electronic energies, gas phase; closed-shell steps only; from a machine-learned potential, ±3 kJ/mol)

(reaction energy; kJ/mol)
- O=C=C=C(Cl)C(O)=C=O → O=c1oc#cc(Cl)c1O: +136
- CCC(=C=NN)OC=S → CCC1=C=N[NH2+]C([S-])O1: +172
- C=C(N)C(F)=C=C=NC → CN1C#CC(F)=C(N)C1: +150
- C=CC(C)=C=C(N)NC → CNC1=[C-]C(C)=CC[NH2+]1: +167
- ClC#CC#CC1=CCS1 → ClC1=C=C=C=C2SCC12: +193